Loss of hydrogen sulfide, calculated barrier and reaction energy (gas phase, no zero-point energy; products apart; closed-shell steps only; from a machine-learned potential)

barrier, reaction energy in kJ/mol
CC(C)C(S)(S)Cl → CC(C)C(=S)Cl.S: 180 ± 2, +44 ± 2
CCC(C)(S)C(=N)OC(=S)S → CCC1(C)SC(=S)OC1=N.S: 210 ± 3, -24 ± 3
CCC1=C(P)[C@](C)(S)C[C@@H]1C → CCC1=C(P)C(C)=CC1C.S: 215 ± 3, +73 ± 3
CO/C(CS)=C(\C)CBr → C=C(OC)/C(C)=C/Br.S: 234 ± 3, +66 ± 3
N#CC1CCC2=C(C1)N(S)C2 → N#CC1CCC2=C(C1)N=C2.S: 242 ± 9, +159 ± 3
C[C@]1(S)CCC[C@@H](N)N1 → C=C1CCCC(N)N1.S: 297 ± 3, +74 ± 3